Isomers, calculated energies in kJ/mol (gas phase, no zero-point energy; best shapes found; machine-learned potential, ±3 kJ/mol)

isomer,energy
C[C@@]12CC[C@@H](CN1)C2,0
CC1(C)CCC=CN1,6
CC/C=C\N=C(C)C,70
CC(C)=CCCC=N,75
C=C(C)CC/C=C\N,85

isomer,energy
CO[C@@]1(F)N[C@](C)(OC)CO1,0
COCC(C)(O)/N=C(\F)OC,40
CO/C(F)=N/C(C)(CO)OC,45

isomer,energy
CC(=O)OP1(C)=NC=CCO1,0
CC(=O)OC1C=NP(C)OC1,75
CC(=O)ON1C=CCOP1C,232

isomer,energy
COC1=NC(Br)=CSC1,0
COC1=CSCC(Br)=N1,40
C=C(Br)/N=C(\C=S)OC,117

isomer,energy
C=C(C)C1=NCON=C1C,0
C=C(C)C1=C(C)NOC=N1,29
C=N/C(C(=C)C)=C(/C)N=O,112

isomer,energy
CC/C(C(N)=S)=C(\C)N,0
CCC(C(C)=N)C(N)=S,7
CC/C(C(C)=N)=C(/N)S,56
CCC1=C(N)SNC1C,86